Substituent effects on [R]C=CO[Si](C)(C)C, calculated (gas phase, electronic energies; closed-shell steps only; lowest routes found; ±0.6 kcal/mol)

R = silyl: C[Si](C)(C)O/C=C/[SiH3] → C=[Si](C)C.O=CC[SiH3]

barrier, kcal/mol
C[Si](C)(C)O/C=C/Br → C=[Si](C)C.O=CCBr: 67.1
C[Si](C)(C)O/C=C/C(F)(F)F → C=[Si](C)C.O=CCC(F)(F)F: 69.5
C[Si](C)(C)O/C=C/CN → C=[Si](C)C.NCCC=O: 70.0
CP(C)/C=C/O[Si](C)(C)C → C=[Si](C)C.CP(C)CC=O: 70.9
C[Si](C)(C)O/C=C/[SiH3] → C=[Si](C)C.O=CC[SiH3]: 71.4